Loss of methanol, calculated reaction energy and barrier (gas phase, no zero-point energy; products apart; closed-shell steps only; machine-learned potential)

reaction energy, barrier in kcal/mol
COOCCC(C)C | CC(C)CC=O.CO | -49.3 ± 0.3 | 41.6 ± 2.0
COC(=O)SC(C)CO | CC1COC(=O)S1.CO | 8.8 ± 0.6 | 50.9 ± 0.6
COC(C#N)NCCCO | CO.N#C/C=N/CCCO | 15.1 ± 0.7 | 56.9 ± 0.7
COCCF | C=CF.CO | 15.6 ± 0.3 | 75.3 ± 0.3
N=C(F)C(S)CO | CO.N=C(F)C=S | 28.9 ± 0.5 | 75.7 ± 0.5
CC(C)=CN(C)CO | C=NC=C(C)C.CO | 17.6 ± 0.6 | 87.4 ± 0.6